Partners for N#CCC1CO1: lowest calculated barriers found (gas phase, no zero-point energy; relative to separate molecules; ±0.6 kcal/mol)

| partner | products | barrier (kcal/mol) | reaction energy (kcal/mol) |
|---|---|---|---|
| hydrogen bromide | N=C(Br)CC1CO1 | 30.2 | -5.4 |
| hydrogen cyanide | N=CN=C=CC1CO1 | 45.5 | 18.2 |
| isoprene | CC1=CCC(CC2CO2)=NC1 | 31.4 | -24.0 |
| formonitrile oxide | c1noc(CC2CO2)n1 | 14.3 | -53.5 |